Addition: 6 computed examples (gas phase, no zero-point energy; relative to separate molecules; closed-shell steps only)

(barrier; kcal/mol)
C#[N+][O-].OCS>>OCS/C=N\O  19.6 ± 0.4
O=CO.OCc1cccs1>>O=COC1CC=C(CO)S1  42.7 ± 0.7
C=C(C)C=N.CC(C)C(O)S>>CC(C)C(S)OC(C)(C)C=N  50.5 ± 0.8
C=CCCO.CO>>COCCCCO  54.1 ± 0.3
C=[N+]=[N-].OCC(F)F>>C=[N+]([NH-])OCC(F)F  63.6 ± 0.6
Nc1ccccc1.O=CCO>>NC1=CCC(OCC=O)C=C1  71.4 ± 0.8